Calculated reactions (electronic energies, gas phase; products apart; closed-shell steps only; from a machine-learned potential, ±0.5 kcal/mol)

C=[C:1](C#[C:3]NC)[F:2]>>C=[C:1]=C=[C:3](NC)[F:2]
broken C1–F2; formed F2–C3
energy change 1.8 kcal/mol   activation energy 60.0 kcal/mol

C[NH:2]C#CC(F)=[CH2:1]>>C[N:2]=C=C=C(F)[CH3:1]
broken N2–H3; formed C1–H3
energy change -4.4 kcal/mol   activation energy 60.8 kcal/mol

C=[C:1](C#C[NH:3]C)[F:2]>>C=[C:1]=C=C=[N:3]C.[FH:2]
broken C1–F2, N3–H4; formed F2–H4
energy change 17.0 kcal/mol   activation energy 66.7 kcal/mol

FC(C#CN[CH3:2])=[CH2:1]>>FC(=C=[C-][NH+]=[CH2:2])[CH3:1]
broken C2–H3; formed C1–H3
energy change 36.8 kcal/mol   activation energy 68.6 kcal/mol

CNC#C[C:2](=[CH2:1])[F:3]>>CNC#C[C:2]#[CH:1].[FH:3]
broken C1–H4, C2–F3; formed F3–H4
energy change 22.7 kcal/mol   activation energy 69.0 kcal/mol

C=C(F)[C:1]#[C:2][NH:3]C>>C=C(F)[C:1]1=[CH:2][N:3]1C
broken N3–H4; formed C1–N3, C2–H4
energy change 33.7 kcal/mol   activation energy 71.5 kcal/mol